Isomers, calculated energies in kcal/mol (gas phase, electronic energies; best shapes found)

CPS[B-]1(Br)CC=[NH+]C1 < CPSB1CNCC1Br < CPSC1CNCB1Br < CNC/C(Br)=B/SPC
0.0, 14.3 ± 0.6, 15.3 ± 0.6, 58.6 ± 0.6

COCC1O[SiH2]CN1OC < COCC(=O)N(C[SiH3])OC < CO/C=C(/O)N(C[SiH3])OC
0.0, 23.4 ± 0.7, 48.5 ± 0.7

C/C(=[O+]\[B-](F)(F)F)c1ccc(F)cc1 < FB(F)OCC(F)c1ccc(F)cc1 < FCC(OB(F)F)c1ccc(F)cc1 < Fc1ccc(C2C[O+]2[B-](F)(F)F)cc1
0.0, 21.1 ± 1.0, 21.5 ± 1.0, 30.6 ± 1.0

C/C=C\C1=C(C)C1 < C=C(C)C1=CC1C < C=CCC1=C(C)C1 < C=C1C[C@@]12C[C@H]2C
0.0, 1.8 ± 0.3, 5.9 ± 0.3, 6.7 ± 0.3

C=N[C@@]1(C)S[C@@H](N)N[C@@H]1O < C=NC(C)(C=O)SC(N)N < C/C(C=O)=N/C[NH2+]C(N)[S-]
0.0, 12.0 ± 0.7, 27.1 ± 0.7

NC(=O)C(F)C=O < N[C@@]12O[C@@H](F)[C@@H]1O2 < [NH2+]=C1O[C@@H](F)[C@@H]1[O-]
0.0, 49.8 ± 0.5, 59.9 ± 0.5